Calculated reaction energies (gas phase, no zero-point energy; reactants and products apart; from a machine-learned potential)

# C/N=C(\F)CS.FC1N=CCN1
  C/N=C(\F)CS[C@H]1CN[C@@H](F)N1   energy change -0.85 ± 0.04 eV
  C=N[C@](F)(CS)[C@H]1CN[C@@H](F)N1   energy change -0.67 ± 0.04 eV
  CN[C@](F)(CS)N1C=CN[C@H]1F   energy change -0.75 ± 0.04 eV

# S=C=NC(=C=S)N1CC1
  N#CSSC#CN1CC1   energy change 0.71 ± 0.03 eV
  C=C/N=C(\C=S)N=C=S   energy change -1.10 ± 0.03 eV
  S=C1N=C(N2CC2)C1=S   energy change 0.17 ± 0.03 eV
  C=[N+]1CC([S-])=NC1=C=S   energy change 0.34 ± 0.09 eV

# C=C=C(Br)OC(N)=O
  C=CC(=O)Br.N=C=O   energy change -0.79 ± 0.02 eV
  NC(=O)OCC#CBr   energy change 0.09 ± 0.02 eV
  C=C(C(N)=O)C(=O)Br   energy change -1.54 ± 0.02 eV
  C=C=C(O)Br.N=C=O   energy change 0.78 ± 0.02 eV
  C=C=C(Br)OC(=N)O   energy change 0.84 ± 0.02 eV
  C=C1OC(=N)OC1Br   energy change -0.45 ± 0.02 eV